Isomers, calculated energies in kJ/mol (electronic energies, gas phase; best shapes found; from a machine-learned potential, ±3 kJ/mol)

| isomer | energy |
|---|---|
| C=CNCC(=O)C=C=NC | 0 |
| CN=C=CC12CN1CCO2 | 92 |
| CN=C=C=C1CNCCO1 | 96 |
| C=NCC(=C=C=NC)OC | 147 |
| CN=C=C=C=CNCCO | 165 |